Easiest reactions found, calculated (gas phase, no zero-point energy; reactants and products apart; machine-learned potential)

# C#CCl.CCO
  C=C(Cl)OCC   Ea = 1.76 ± 0.02 eV, reaction energy -1.81 ± 0.02 eV
  C#COCC.Cl   Ea = 2.02 ± 0.02 eV, reaction energy -0.04 ± 0.02 eV
  C=C(Cl)C(C)O   Ea = 2.70 ± 0.09 eV, reaction energy -2.14 ± 0.02 eV


# C#C.CCO
  C=COCC   Ea = 2.03 ± 0.01 eV, reaction energy -1.52 ± 0.01 eV
  CC/C=C\O   Ea = 3.23 ± 0.01 eV, reaction energy -1.84 ± 0.01 eV
  C=CCCO   Ea = 3.43 ± 0.01 eV, reaction energy -1.67 ± 0.01 eV


# C#CC(=O)O.CCO
  CCO/C=C/C(=O)O   Ea = 1.70 ± 0.02 eV, reaction energy -1.89 ± 0.01 eV
  C=C(OCC)C(=O)O   Ea = 1.72 ± 0.01 eV, reaction energy -1.67 ± 0.01 eV
  OCCC=C=C(O)O   Ea = 3.02 ± 0.01 eV, reaction energy +0.05 ± 0.01 eV


# C#CC1CCC1.CCO
  C=C(OCC)C1CCC1   Ea = 2.11 ± 0.02 eV, reaction energy -1.50 ± 0.02 eV
  C#CC(C)CCOCC   Ea = 3.61 ± 0.02 eV, reaction energy -0.87 ± 0.02 eV


# C#CF.C=[O+][O-]
  FC1=CCOO1   Ea = 0.02 ± 0.02 eV, reaction energy -3.98 ± 0.02 eV
  FC1=COOC1   Ea = 0.16 ± 0.02 eV, reaction energy -3.74 ± 0.02 eV
  OOCC#CF   Ea = 0.28 ± 0.02 eV, reaction energy -2.26 ± 0.02 eV


# C#CP(C)C.C=[O+][O-]
  CP(C)C1=CCOO1   Ea = -0.01 ± 0.02 eV, reaction energy -3.32 ± 0.02 eV
  CP(C)C1=COOC1   Ea = 0.02 ± 0.02 eV, reaction energy -3.27 ± 0.02 eV
  C#CP(C)(C)=O.C=O   Ea = 0.23 ± 0.03 eV, reaction energy -5.33 ± 0.03 eV